Easiest reactions found, calculated (gas phase, electronic energies; reactants and products apart; from a machine-learned potential)

reactant: C=C(OC)C1(S)CP1C
product: CO[C@]1(C)S[C@]12CP2C
barrier: 1.92 ± 0.03 eV
reaction energy: 0.09 ± 0.03 eV

reactant: C=C(OC)C1(S)CP1C
product: C=C(OC)C(=S)CPC
barrier: 1.96 ± 0.09 eV
reaction energy: -0.01 ± 0.03 eV

reactant: C=C(OC)C1(S)CP1C
product: C=C(OC)C(=S)P(C)C
barrier: 2.82 ± 0.03 eV
reaction energy: -0.26 ± 0.03 eV

reactant: C=C(OC)C1(S)CP1C
product: C=C(S)C(=C)OC.C=P
barrier: 3.22 ± 0.03 eV
reaction energy: 1.40 ± 0.03 eV

---

reactant: O=C=C=CCl
product: C#CC(=O)Cl
barrier: 1.85 ± 0.02 eV
reaction energy: -0.16 ± 0.02 eV

reactant: O=C=C=CCl
product: O=C1C=C1Cl
barrier: 3.92 ± 0.02 eV
reaction energy: 0.46 ± 0.02 eV

reactant: O=C=C=CCl
product: OC1=C=C1Cl
barrier: 4.81 ± 0.02 eV
reaction energy: 1.85 ± 0.02 eV

---

reactant: C[C@H]1OCC[C@]1(O)F
product: CC1OCCC1=O.F
barrier: 1.77 ± 0.02 eV
reaction energy: 0.32 ± 0.02 eV

reactant: C[C@H]1OCC[C@]1(O)F
product: CC1=C(O)CCO1.F
barrier: 2.52 ± 0.02 eV
reaction energy: 0.86 ± 0.02 eV

reactant: C[C@H]1OCC[C@]1(O)F
product: CC1OCC=C1O.F
barrier: 2.54 ± 0.02 eV
reaction energy: 0.85 ± 0.02 eV

reactant: C[C@H]1OCC[C@]1(O)F
product: C=CC(O)(F)CCO
barrier: 3.00 ± 0.02 eV
reaction energy: 0.39 ± 0.02 eV

reactant: C[C@H]1OCC[C@]1(O)F
product: CCOC(C)C(=O)F
barrier: 3.52 ± 0.03 eV
reaction energy: -0.05 ± 0.02 eV

reactant: C[C@H]1OCC[C@]1(O)F
product: CCOCCC(=O)F
barrier: 3.53 ± 0.02 eV
reaction energy: -0.04 ± 0.02 eV

reactant: C[C@H]1OCC[C@]1(O)F
product: C=C[C@](O)(F)[C@@H](C)O
barrier: 3.73 ± 0.02 eV
reaction energy: 0.28 ± 0.02 eV

---

reactant: N=CCC(=N)F.O=CCC#CF
product: N=C(F)CC(N)C(F)=C=CC=O
barrier: 1.19 ± 0.04 eV
reaction energy: -1.79 ± 0.04 eV

reactant: N=CCC(=N)F.O=CCC#CF
product: N=C/C=C(\F)NC(O)CC#CF
barrier: 1.54 ± 0.04 eV
reaction energy: -0.42 ± 0.04 eV

reactant: N=CCC(=N)F.O=CCC#CF
product: N=C/C=C(\F)N/C(=C/F)CC=O
barrier: 1.71 ± 0.04 eV
reaction energy: -1.95 ± 0.04 eV

---

reactant: C=C[C@H](C)[C@@H](C)S
product: C/C=C/C.CC=S
barrier: 1.82 ± 0.02 eV
reaction energy: 0.89 ± 0.02 eV

reactant: C=C[C@H](C)[C@@H](C)S
product: C[C@@H]1[C@@H](C)S[C@H]1C
barrier: 2.23 ± 0.09 eV
reaction energy: -0.32 ± 0.02 eV

reactant: C=C[C@H](C)[C@@H](C)S
product: C[C@H]1CCS[C@@H]1C
barrier: 2.45 ± 0.09 eV
reaction energy: -0.87 ± 0.02 eV

reactant: C=C[C@H](C)[C@@H](C)S
product: C/C=C/C.C=CS
barrier: 2.59 ± 0.02 eV
reaction energy: 1.01 ± 0.02 eV

reactant: C=C[C@H](C)[C@@H](C)S
product: C/C=C\C.C=CS
barrier: 2.75 ± 0.02 eV
reaction energy: 1.06 ± 0.02 eV

reactant: C=C[C@H](C)[C@@H](C)S
product: C=C/C(C)=C/C.S
barrier: 2.87 ± 0.02 eV
reaction energy: 0.67 ± 0.02 eV

reactant: C=C[C@H](C)[C@@H](C)S
product: C=CC(C)C=C.S
barrier: 3.03 ± 0.02 eV
reaction energy: 0.99 ± 0.02 eV

---

reactant: NC#CC1CC1.NC(O)(S)OO
product: N=C=CC1CC1.NC(O)(S)OO
barrier: 1.24 ± 0.04 eV
reaction energy: -0.47 ± 0.04 eV